Calculated reactions, lowest barriers found (gas phase, no zero-point energy; products apart; machine-learned potential)

reactant: CC1=C=CCC=C1C
product: C#C/C(C)=C(/C)C=C
barrier: 28.2 ± 0.3 kcal/mol
reaction energy: -9.7 ± 0.3 kcal/mol

reactant: CC1=C=CCC=C1C
product: CC1=C(C)C2CC=C12
barrier: 54.8 ± 0.3 kcal/mol
reaction energy: +24.4 ± 0.3 kcal/mol

reactant: C=C[C@](C)(O)N[C@@H](C)CC
product: C=CC(C)=O.CCC(C)N
barrier: 35.9 ± 0.7 kcal/mol
reaction energy: +6.3 ± 0.7 kcal/mol

reactant: C=C[C@](C)(O)N[C@@H](C)CC
product: C=C/C(C)=N/C(C)CC.O
barrier: 46.3 ± 0.7 kcal/mol
reaction energy: +6.6 ± 0.7 kcal/mol

reactant: C=C[C@](C)(O)N[C@@H](C)CC
product: C=C/C(C)=N\C(C)CC.O
barrier: 46.7 ± 0.7 kcal/mol
reaction energy: +6.2 ± 0.7 kcal/mol

reactant: C=C[C@](C)(O)N[C@@H](C)CC
product: CC[C@H](C)N[C@@]1(C)O[C@@H]1C
barrier: 71.8 ± 0.7 kcal/mol
reaction energy: +7.1 ± 0.7 kcal/mol

reactant: C=C[C@](C)(O)N[C@@H](C)CC
product: CC[C@@]1(C)CC[C@](C)(O)N1
barrier: 99.1 ± 0.7 kcal/mol
reaction energy: -22.2 ± 0.7 kcal/mol

reactant: C=C[C@](C)(O)N[C@@H](C)CC
product: C=CC(C)(O)/N=C\C.CC
barrier: 111.4 ± 0.7 kcal/mol
reaction energy: +19.5 ± 0.7 kcal/mol